Loss of formaldehyde: 6 computed examples (gas phase, electronic energies; products apart; closed-shell steps only; machine-learned potential, ±0.6 kcal/mol)

barrier, reaction energy in kcal/mol
- CC([SiH3])(C=O)C1=CC1 → C=O.CC([SiH3])=C1C=C1: 66, 33
- C#CN(OC)C(=C)C(=C)C → C#C/N=C(\C)C(=C)C.C=O: 27, -35
- C=NC(C=N)(OC)C(=C)O → C=C(O)/C(C=N)=N\C.C=O: 45, 4
- C=C=C(F)CO → C=C=CF.C=O: 91, 22
- Cc1ncc(CO)o1 → C=O.Cc1ncco1: 84, 21
- C/C=C(\C=O)SCO → C/C=C(/S)C=O.C=O: 50, 17